Loss of formaldehyde, calculated barrier and reaction energy (gas phase, electronic energies; products apart, ions in contact; closed-shell steps only; machine-learned potential)

barrier, reaction energy in eV
OCOC#CBr → C=O.O=C=CBr: 1.03 ± 0.02, -0.72 ± 0.02
C/C=C(/NC)N(CC)CO → C=O.CC/N=C(/CC)NC: 1.11 ± 0.03, +0.50 ± 0.03
C=C(C)C(=C)N(S)CO → C=C(C)/C(C)=N/S.C=O: 1.86 ± 0.03, +0.36 ± 0.03
C/C=N/C(C)/C(C)=N\CO → C/C=N/C(C)C(C)=N.C=O: 1.90 ± 0.03, +0.63 ± 0.03
COC(O)(O)N=O → C=O.ON=C(O)O: 1.92 ± 0.02, -0.16 ± 0.02
C=C(C)C(CC)(NCF)OC → C=O.CCC(NCF)=C(C)C: 2.02 ± 0.03, +0.45 ± 0.03
C/N=C1/CC=CC1OC → C/N=C1\C=CCC1.C=O: 2.02 ± 0.03, +0.27 ± 0.03
C/C=C(\N)C(OC)OC → C=O.CC/C(N)=C\OC: 2.33 ± 0.03, +0.85 ± 0.03
OCN1CCC=CN=C1F → C=O.FC1=NCCC=CN1: 2.37 ± 0.03, +0.73 ± 0.03
COCOC(=[NH2+])CS → C=O.COC(=[NH2+])CS: 3.03 ± 0.03, +0.34 ± 0.02
COCOC(=[NH2+])CS → C=O.C[SH+]CC(N)=O: 3.06 ± 0.03, +0.24 ± 0.02
N[C@H]1CC=C[C@@H](C=O)C1 → C=O.NC1C=CC=CC1: 3.32 ± 0.03, +1.29 ± 0.03
C/C(O)=C(/CO)C(=O)O → C/C(O)=C\C(=O)O.C=O: 3.89 ± 0.02, +0.88 ± 0.02
CN(N)CC(=S)CO → C=O.CN(N)CC=S: 4.37 ± 0.02, +1.13 ± 0.02
C=N[C@H](C)[C@@](O)(CC)CO → C=N[C@H](C)[C@@H](O)CC.C=O: 4.47 ± 0.03, +0.98 ± 0.03